Lowest calculated barriers found (gas phase, no zero-point energy; relative to separate molecules; products apart, ions in contact; closed-shell steps only)

# CCC1(Cl)NO1
1. CCC(=O)NCl; Ea = 1.48 ± 0.09 eV, energy change -1.49 ± 0.02 eV
2. CCNC(=O)Cl; Ea = 1.72 ± 0.09 eV, energy change -2.80 ± 0.02 eV
3. CCC(=N)OCl; Ea = 1.93 ± 0.09 eV, energy change -0.37 ± 0.02 eV
4. C/C=C1\NO1.Cl; Ea = 2.67 ± 0.02 eV, energy change +1.29 ± 0.02 eV  (loss of hydrogen chloride)
5. C/C=C(\Cl)NO; Ea = 3.05 ± 0.02 eV, energy change -0.07 ± 0.02 eV

* * *

# COC[SiH3].CSN=C(F)F
1. COC[SiH2]N(SC)C(F)F; Ea = 1.96 ± 0.03 eV, energy change -1.94 ± 0.03 eV  (addition)
2. COC[SiH2]F.CS/N=C\F; Ea = 2.27 ± 0.03 eV, energy change -2.13 ± 0.03 eV

* * *

# C=C(N)OCCCS
1. CC(=N)OCCCS; Ea = 2.57 ± 0.02 eV, energy change -0.53 ± 0.02 eV  ([1,3] hydrogen shift)
2. C=C=N.OCCCS; Ea = 2.67 ± 0.02 eV, energy change +1.14 ± 0.02 eV
3. N[C]CSCCCO; Ea = 3.18 ± 0.02 eV, energy change +1.26 ± 0.02 eV
4. C=C(N)OCC.C=S; Ea = 3.68 ± 0.02 eV, energy change +1.10 ± 0.02 eV

* * *

# C=C(F)c1nc(=S)oo1.FC(CS)N=S
1. C=C(F)[C@@]12N=C(OO1)SSN2[C@H](F)CS; Ea = 0.41 ± 0.10 eV, energy change +0.17 ± 0.10 eV  ([4+2] cycloaddition)
2. F/C(C[N+](=S)C(F)CS)=C1\N=C([S-])OO1; Ea = 0.50 ± 0.10 eV, energy change -0.20 ± 0.10 eV  (addition)
3. C=C(F)C1=NC(SS/N=C(\F)CS)OO1; Ea = 0.86 ± 0.10 eV, energy change -1.45 ± 0.10 eV  (addition)
4. CC(F)(S/N=C(\F)CS)c1nc(=S)oo1; Ea = 0.91 ± 0.10 eV, energy change -2.13 ± 0.10 eV  (addition)
5. F/C(CS)=N\SCC(F)c1nc(=S)oo1; Ea = 0.93 ± 0.10 eV, energy change -2.02 ± 0.10 eV  (addition)

* * *

# C[C@@H]1C/C(=C\F)[C@@]1(C)S
1. CCC/C(=C\F)C(C)=S; Ea = 2.80 ± 0.03 eV, energy change -0.37 ± 0.03 eV
2. CC(=S)C(C)C/C=C\F; Ea = 2.95 ± 0.03 eV, energy change -0.31 ± 0.03 eV

* * *

# CC1N/C1=C\Cl.CC=C=C=CS
1. CC=C=C(C=S)[C@@]1(CCl)N[C@@H]1C; Ea = 1.02 ± 0.04 eV, energy change -2.00 ± 0.04 eV  (addition)

* * *

# FC1=CCC2(F)C(S)=C12
1. FC1=C2C(=S)C2(F)CC1; Ea = 1.51 ± 0.03 eV, energy change +0.10 ± 0.03 eV  ([1,5] hydrogen shift)
2. FC1=CCC(F)=C1C=S; Ea = 1.93 ± 0.03 eV, energy change -2.06 ± 0.03 eV
3. C=C/C(F)=C1C(F)=C\1S; Ea = 1.95 ± 0.03 eV, energy change +0.52 ± 0.03 eV  (ring opening)
4. F.FC1=CCC2=C1C2=S; Ea = 1.97 ± 0.03 eV, energy change +0.46 ± 0.03 eV  (loss of hydrogen fluoride)
5. FC1=CCC2=C1C2(F)S; Ea = 2.32 ± 0.03 eV, energy change +0.42 ± 0.03 eV  ([1,3] shift of a group)
6. FC1=C2[C@@H](S)[C@]2(F)C=C1; Ea = 2.37 ± 0.03 eV, energy change -0.01 ± 0.03 eV  ([1,5] hydrogen shift)
7. FC1=C2C(S)=C2CC1F; Ea = 2.56 ± 0.03 eV, energy change +0.88 ± 0.03 eV  ([1,5] shift of a group)

* * *

# CCC1CBNO1
1. B=N.C=C(O)CC; Ea = 3.08 ± 0.02 eV, energy change +0.02 ± 0.02 eV
2. B=NOC(C)CC; Ea = 3.40 ± 0.02 eV, energy change +1.44 ± 0.02 eV
3. C=BN.CCC=O; Ea = 3.43 ± 0.02 eV, energy change +0.21 ± 0.02 eV
4. B=N.C=COCC; Ea = 3.63 ± 0.02 eV, energy change +0.51 ± 0.02 eV

* * *

# O=C1CCC2=CCNC12Cl
1. Cl.O=C1CCc2cc[nH]c21; Ea = 0.79 ± 0.03 eV, energy change -0.51 ± 0.03 eV  (loss of hydrogen chloride)
2. Cl.O=C1CCC2=CCN=C12; Ea = 0.87 ± 0.03 eV, energy change +0.54 ± 0.03 eV  (loss of hydrogen chloride)
3. O[C@@]12CC[C@@]13C=CN[C@@]23Cl; Ea = 2.44 ± 0.03 eV, energy change +1.47 ± 0.03 eV
4. OC1=CCC2=CCNC12Cl; Ea = 3.37 ± 0.03 eV, energy change +0.46 ± 0.03 eV  ([1,3] hydrogen shift)
5. O=C1[C@@H]2C[C@@]23CCN[C@@]13Cl; Ea = 3.82 ± 0.09 eV, energy change +1.11 ± 0.03 eV

* * *

# C=N/C(C)=C(/O)P(C)C
1. CC1=NCC1(O)P(C)C; Ea = 1.39 ± 0.03 eV, energy change +0.18 ± 0.03 eV  (ring closure (ring of 4))
2. CC/N=C(C)\C(O)=P\C; Ea = 2.67 ± 0.03 eV, energy change +0.17 ± 0.03 eV  ([1,5] shift of a group)
3. CC1=NCCP(C)C1O; Ea = 3.56 ± 0.03 eV, energy change -0.64 ± 0.03 eV
4. CC1=C(O)P(C)CCN1; Ea = 4.01 ± 0.03 eV, energy change -0.59 ± 0.03 eV

* * *

# FC(Cl)O/C=C\[SiH3]
1. F/C=[O+]/C=C\[SiH3].[Cl-]; Ea = 1.92 ± 0.02 eV, energy change +1.90 ± 0.02 eV  (dissociation)
2. C#C.FC(Cl)O[SiH3]; Ea = 2.20 ± 0.02 eV, energy change +0.45 ± 0.02 eV  (loss of acetylene)
3. F[SiH2]/C=C\OCCl; Ea = 2.23 ± 0.02 eV, energy change -1.96 ± 0.02 eV
4. O=CF.[SiH3]/C=C\Cl; Ea = 2.70 ± 0.02 eV, energy change -0.09 ± 0.02 eV
5. FCCl.O=CC=[SiH2]; Ea = 3.06 ± 0.09 eV, energy change +1.15 ± 0.02 eV
6. C=C[SiH3].O=C(F)Cl; Ea = 3.76 ± 0.03 eV, energy change -0.04 ± 0.02 eV

* * *

# CC1CC(C)(C)SO1
1. CC1CC(C)(C)S1=O; Ea = 2.24 ± 0.09 eV, energy change +0.34 ± 0.02 eV  ([1,2] shift of a group)
2. C=C(C)CC(C)OS; Ea = 2.84 ± 0.03 eV, energy change +0.90 ± 0.02 eV